Calculated reaction path (gas phase, no zero-point energy; machine-learned potential, ±0.8 kcal/mol)

CCC(Cl)(BO)C(O)=C=NC → CCC(Cl)(BO)C([O-])=C=[NH+]C ([1,4] hydrogen shift)

22
reactant, positions in Å
C -1.595 -2.085 1.828
C -0.262 -1.507 1.379
C -0.396 -0.465 0.265
Cl -1.253 0.988 0.918
B -1.216 -1.044 -0.981
O -2.331 -0.464 -1.446
C 0.963 -0.011 -0.207
O 1.725 -1.065 -0.692
C 1.381 1.238 -0.221
N 1.873 2.359 -0.111
C 1.692 3.337 -1.183
H -2.247 -1.311 2.230
H -1.443 -2.836 2.602
H -2.116 -2.568 1.000
H 0.267 -1.051 2.219
H 0.376 -2.299 0.985
H -0.823 -2.026 -1.523
H -2.561 0.319 -0.929
H 2.636 -0.774 -0.770
H 1.163 2.925 -2.044
H 2.672 3.698 -1.488
H 1.136 4.180 -0.779

22
transition state, 34 kcal/mol above the reactant
C -1.627 -2.223 1.897
C -0.356 -1.581 1.360
C -0.624 -0.403 0.427
Cl -1.421 0.956 1.324
B -1.554 -0.843 -0.808
O -2.738 -0.280 -1.055
C 0.615 0.186 -0.124
O 1.722 -0.442 -0.109
C 0.674 1.461 -0.856
N 1.909 1.823 -0.771
C 2.438 2.891 -1.599
H -2.213 -1.510 2.473
H -1.380 -3.062 2.544
H -2.255 -2.602 1.088
H 0.281 -1.246 2.178
H 0.221 -2.308 0.786
H -1.179 -1.740 -1.494
H -2.921 0.447 -0.447
H 2.338 0.508 -0.345
H 2.194 2.716 -2.646
H 3.516 2.948 -1.475
H 1.999 3.840 -1.298

22
product, +2 kcal/mol relative to the reactant
C -1.690 -2.181 1.865
C -0.333 -1.769 1.315
C -0.404 -0.607 0.334
Cl -0.968 0.899 1.189
B -1.376 -0.916 -0.895
O -2.471 -0.194 -1.165
C 0.976 -0.264 -0.222
O 1.925 -1.022 -0.114
C 1.022 0.917 -1.089
N 1.778 1.884 -0.693
C 2.018 3.091 -1.472
H -2.159 -1.364 2.410
H -1.583 -3.025 2.545
H -2.369 -2.484 1.065
H 0.351 -1.508 2.124
H 0.128 -2.595 0.774
H -1.132 -1.864 -1.572
H -2.563 0.549 -0.557
H 2.267 1.840 0.199
H 1.508 2.975 -2.420
H 3.087 3.218 -1.630
H 1.628 3.956 -0.939

Bond lengths, start to saddle to product (Å; atoms in order): O8–H19 0.96, 1.16, 2.90; N10–H19 3.29, 1.45, 1.02